Ring closure (ring of 4), calculated barrier and reaction energy (gas phase, electronic energies; closed-shell steps only)

(barrier, reaction energy; eV)
- C=C=C(N)/N=C(/N)F → C=C1C(N)=NC1(N)F: 1.11 ± 0.02, -0.52 ± 0.02
- CC/C=C(\C)C=C=NN → CCC1C(C)=C/C1=N\N: 1.51 ± 0.03, -0.28 ± 0.03
- C=CC(C)=C=CF → CC1=CC/C1=C\F: 1.57 ± 0.02, -0.28 ± 0.02
- C=C(N=C=S)N(C)N → CN(N)C1=NC(=S)C1: 1.45 ± 0.02, 0.29 ± 0.02
- C=CC(C)=C=CF → CC1=CC/C1=C/F: 1.59 ± 0.02, -0.29 ± 0.02
- C/C=N\C(N)=C(\CC)C(C)=S → CC[C@]1(C(C)=S)C(N)=N[C@@H]1C: 1.60 ± 0.03, 0.02 ± 0.03
- C/C=C/C(S)=C\CC → CC[C@H]1C(S)=C[C@H]1C: 1.85 ± 0.02, 0.38 ± 0.02
- C#CC(N)F → FC1[C-]=C[NH2+]1: 2.72 ± 0.02, 2.59 ± 0.02
- C=C/C(=C\N)CC → CCC1=CCC1N: 2.31 ± 0.02, 0.51 ± 0.02
- C/C=C(NCl)\C(C)=C\Br → CC1=C(NCl)[C@H](C)[C@@H]1Br: 1.60 ± 0.03, 0.08 ± 0.03